Isomers, calculated energies in kcal/mol (electronic energies, gas phase; best shapes found)

CC/C=C(\C)C1=NCN1 < C/C=C\C(C)=C1NCN1 < C=[NH+]/C([NH-])=C(C)/C=C\C
0.0, 9.5 ± 0.6, 40.2 ± 2.1

CC(=O)C(C)(N)CC=O < C[C@@]1(O)C[C@]1(C)NC=O < C[C@]1(N)C[C@@]1(C)OC=O < C[C@]12C[C@@]1(C)O[C@@H](O)N2
0.0, 9.2 ± 0.6, 14.2 ± 0.6, 18.9 ± 0.6

CC(=O)CC(=C=O)c1ccccc1 < O=C=C(CCC=O)c1ccccc1 < O=C=C(CC1CO1)c1ccccc1
0.0, 6.2 ± 0.5, 28.6 ± 0.5

C=C1CN=C(C)O1 < C=C1CNC(=C)O1 < C=C=NCC(C)=O < C=C=NCC(=C)O
0.0, 15.5 ± 0.5, 21.9 ± 0.5, 31.9 ± 0.5

CC[C@]1(C)P[C@H]1Cl < CC/C(C)=C(\P)Cl < C/C=C(/C)C(P)Cl < C=C(CC)C(P)Cl
0.0, 0.3 ± 0.5, 2.5 ± 0.5, 4.0 ± 0.5

CC=C=C(C=S)N=N < N=NC(C=S)=C1CC1 < N/N=C(/C=S)C1=CC1 < N=N/C(=C/S)C1=CC1 < NNC(=C=S)C1=CC1
0.0, 5.6 ± 0.6, 8.0 ± 0.6, 15.6 ± 0.6, 28.8 ± 0.6